Lowest calculated barriers found (gas phase, electronic energies; reactants and products apart; closed-shell steps only; machine-learned potential)

Start: O=C1C[SiH2]1.S=C1CN=CO1
1. OC1(Sc2cnco2)C[SiH2]1; Ea = 15 ± 1 kcal/mol, energy change -28 ± 1 kcal/mol
2. S=C1CNC(OC2=C[SiH2]2)O1; Ea = 25 ± 1 kcal/mol, energy change -13 ± 1 kcal/mol
3. c1ncc(SOC2C[SiH2]2)o1; Ea = 29 ± 1 kcal/mol, energy change -8 ± 1 kcal/mol
4. O[C@]1([C@@H]2N=CC(=S)O2)C[SiH2]1; Ea = 31 ± 1 kcal/mol, energy change -27 ± 1 kcal/mol


Start: C/C=C(\S)CN.CC#CCSN
1. C/C=C(\CSN)C(C)C(=S)CN; Ea = 23 ± 1 kcal/mol, energy change -37 ± 1 kcal/mol


Start: C=NC1(F)CN1C
1. C=N[C-](F)[N+](=C)C; Ea = 42 ± 1 kcal/mol, energy change +20 ± 1 kcal/mol
2. C/N=C/C(F)=N\C; Ea = 50 ± 2 kcal/mol, energy change -18 ± 1 kcal/mol
3. C=NC/C(F)=N/C; Ea = 50 ± 1 kcal/mol, energy change -17 ± 1 kcal/mol
4. C=NC1=CN1C.F; Ea = 58 ± 1 kcal/mol, energy change +54 ± 1 kcal/mol
5. C=N/C(CF)=N\C; Ea = 64 ± 2 kcal/mol, energy change -13 ± 1 kcal/mol


Start: CC1=C(C(C)F)C(=S)C[SiH2]C1
1. C=C1C[SiH2]CC(=S)/C1=C\C.F; Ea = 56 ± 1 kcal/mol, energy change +13 ± 1 kcal/mol
2. CC1=C[SiH2]CC(S)=C1C(C)F; Ea = 56 ± 1 kcal/mol, energy change +5 ± 1 kcal/mol
3. C=C1C[SiH2]CC(=S)/C1=C/C.F; Ea = 61 ± 1 kcal/mol, energy change +12 ± 1 kcal/mol
4. C[C@H](F)C1=C2S[C@H]2[SiH2]C[C@H]1C; Ea = 71 ± 2 kcal/mol, energy change +19 ± 1 kcal/mol